Computed reactions and their energies (gas phase, no zero-point energy; reactants and products apart)

**C=CN(/C=C/[SiH3])/C(Cl)=C\P**
- C=CN1C(Cl)=CPC1C[SiH3]: energy change -17.0 ± 0.7 kcal/mol
- [SiH3]/C=C/N1CCPC=C1Cl: energy change -22.9 ± 0.7 kcal/mol
- C=CN1CC([SiH3])PC=C1Cl: energy change -19.3 ± 0.7 kcal/mol

**C=CCCF.Cl**
- CC(Cl)CCF: energy change -22.3 ± 0.4 kcal/mol
- FCCCCCl: energy change -19.6 ± 0.4 kcal/mol
- C=CCl.CCF: energy change +5.5 ± 0.4 kcal/mol

**C[C@H]1[C@H](N)OC2=NO[C@@]1(C)C2**
- C[C@@H](C=N)[C@]1(C)CC(=O)NO1: energy change -35.8 ± 0.8 kcal/mol
- C/C(=C/N)C1(C)CC(=O)NO1: energy change -37.3 ± 0.8 kcal/mol

**CC(=O)OC(=O)COC(F)(F)F.Oc1ccccc1**
- CC(=O)O.O=C(COC(F)(F)F)Oc1ccccc1: energy change -8.5 ± 1.3 kcal/mol